Calculated reactions (electronic energies, gas phase; relative to separate molecules; closed-shell steps only; from a machine-learned potential, ±0.6 kcal/mol)

{"reactant": "C#CCN=C=S.S", "reactions_kcal_mol": [{"product": "C#CCN(S)[C]S", "barrier": 46.6, "type": "addition"}, {"product": "C=C(S)CN=C=S", "barrier": 51.3, "type": "addition"}, {"product": "S=C=NC/C=C/S", "barrier": 54.5, "type": "addition"}]}

* * *

{"reactant": "C=CC=C.NCN=C=S", "reactions_kcal_mol": [{"product": "C=CCCC(=S)/N=C\\N", "barrier": 39.3, "type": "addition"}]}

* * *

{"reactant": "COC(=C=CN)CO", "reactions_kcal_mol": [{"product": "CO/C(=C\\C=[NH2+])C[O-]", "barrier": 35.6, "type": "[1,4] hydrogen shift"}, {"product": "COC(C=O)/C=C\\N", "barrier": 39.3}, {"product": "CO/C(=C\\C=N)CO", "barrier": 50.6, "type": "[1,3] hydrogen shift"}, {"product": "C=O.NCC#CCO", "barrier": 51.1, "type": "loss of formaldehyde"}, {"product": "CO.N=CC#CCO", "barrier": 51.5, "type": "loss of methanol"}, {"product": "C=O.COC#CCN", "barrier": 55.4, "type": "loss of formaldehyde"}]}

* * *

{"reactant": "C/C=C(/CO)NNCP", "reactions_kcal_mol": [{"product": "CCC(=N)CO.N=CP", "barrier": 42.2}, {"product": "CCC1(NNCP)CO1", "barrier": 52.8}, {"product": "C=NN/C(=C\\C)CO.P", "barrier": 62.6}, {"product": "C/C=C(\\N)CO.N=CP", "barrier": 69.0}]}